Calculated reactions, lowest barriers found (gas phase, no zero-point energy; reactants and products apart; closed-shell steps only; machine-learned potential)

From C=CN(O)SC#N
→ O/N=C/CN=C=S: ΔE -25.2 ± 0.5 kcal/mol   activation energy 16.3 ± 0.5 kcal/mol
→ O/N=C\CN=C=S: ΔE -25.5 ± 0.5 kcal/mol   activation energy 22.2 ± 0.5 kcal/mol
→ C=CN=O.N=C=S: ΔE 6.5 ± 0.5 kcal/mol   activation energy 28.8 ± 0.5 kcal/mol
→ C=CN=O.N#CS: ΔE 14.9 ± 0.5 kcal/mol   activation energy 43.6 ± 2.1 kcal/mol
→ C=C=NO.N=C=S: ΔE 7.8 ± 0.5 kcal/mol   activation energy 46.6 ± 0.5 kcal/mol

From N[C@H]1CC(=C=CCl)S[C@H]1S
→ NC(C=S)CC(=S)/C=C/Cl: ΔE 1.0 ± 0.7 kcal/mol   activation energy 38.5 ± 0.7 kcal/mol
→ NC(C=S)CC(S)=C=CCl: ΔE 18.4 ± 0.7 kcal/mol   activation energy 43.9 ± 0.7 kcal/mol
→ NCCC(=C=CCl)SC=S: ΔE 16.2 ± 0.7 kcal/mol   activation energy 72.5 ± 0.8 kcal/mol

From CBCC.CNC#CN
→ CBC(C)/C(=[C-]\[NH3+])NC: ΔE 13.9 ± 0.7 kcal/mol   activation energy 50.2 ± 0.7 kcal/mol

From C[C@H]1N(CN=N)CC[C@@]1(C)O
→ C[C@H]1N(C)CC[C@@]1(C)O.N#N: ΔE -51.3 ± 0.8 kcal/mol   activation energy 40.7 ± 0.8 kcal/mol
→ CC1[NH+](CN=N)C[CH-]C1(C)O: ΔE 72.6 ± 0.8 kcal/mol   activation energy 84.2 ± 0.8 kcal/mol
→ CCN(CN=N)C(C)C(C)=O: ΔE 10.2 ± 0.8 kcal/mol   activation energy 86.7 ± 0.8 kcal/mol
→ C.CC1C(=O)CCN1CN=N: ΔE 9.7 ± 0.8 kcal/mol   activation energy 92.3 ± 0.8 kcal/mol
→ CCN(CCC(C)=O)CN=N: ΔE 8.5 ± 0.8 kcal/mol   activation energy 97.0 ± 0.8 kcal/mol

From CCS/C=C(/O)CC
→ C=C.CCC(O)C=S: ΔE 28.4 ± 0.6 kcal/mol   activation energy 53.5 ± 0.6 kcal/mol
→ CCSCC(=O)CC: ΔE -9.9 ± 0.6 kcal/mol   activation energy 55.5 ± 0.6 kcal/mol
→ CC.CCC(=O)C=S: ΔE 13.9 ± 0.6 kcal/mol   activation energy 84.7 ± 0.6 kcal/mol
→ CC=C=CSCC.O: ΔE 28.4 ± 0.6 kcal/mol   activation energy 88.1 ± 0.6 kcal/mol

From NOCSC(F)=C=O
→ C=O.NC(=O)C(F)=S: ΔE -55.2 ± 0.6 kcal/mol   activation energy 34.8 ± 0.6 kcal/mol

From COC(NO)ON
→ CO/C=N/O.NO: ΔE 6.9 ± 0.5 kcal/mol   activation energy 54.4 ± 0.5 kcal/mol
→ COC(=N)ON.O: ΔE -39.8 ± 0.5 kcal/mol   activation energy 69.9 ± 0.5 kcal/mol
→ CONC(O)ON: ΔE -3.8 ± 0.5 kcal/mol   activation energy 70.5 ± 0.5 kcal/mol

From CPC1=C(CO)CC1C
→ C=C(CO)/C(=C/C)PC: ΔE -3.9 ± 0.6 kcal/mol   activation energy 36.0 ± 0.6 kcal/mol
→ C=C1CC(C)/C1=P\C.O: ΔE 8.3 ± 0.6 kcal/mol   activation energy 55.6 ± 0.6 kcal/mol
→ C.CC1C/C(=C/O)C1=P: ΔE 14.3 ± 0.6 kcal/mol   activation energy 76.1 ± 0.6 kcal/mol